Isomers, calculated energies in kcal/mol (gas phase, no zero-point energy; best shapes found; machine-learned potential, ±0.4 kcal/mol)

C=CC1=C[C@H](C)[C@H](N)C1  0.0
CCC1CC=C1CC=N  22.5
C[C@@H]1[C@H](N)CC2=CC[C@H]21  22.7

---

C=C(C)CC(=O)C(=O)O  0.0
CC1COC(=O)C(=O)C1  0.0
CC1=CC(C(=O)O)OC1  2.4
C=C1CC(=O)C(O)(O)C1  6.7